Calculated reaction energies (gas phase, no zero-point energy; reactants and products apart; closed-shell steps only; from a machine-learned potential)

reactant: C[C@]12C[C@H](F)[C@H]1O2
product: CC1=[O+][CH-]C(F)C1
reaction energy: 0.74 ± 0.02 eV

reactant: C[C@]12C[C@H](F)[C@H]1O2
product: C=C1C[C@H](F)[C@H]1O
reaction energy: -0.47 ± 0.02 eV

reactant: C[C@]12C[C@H](F)[C@H]1O2
product: CC1=C[C@H](F)[C@H]1O
reaction energy: -0.49 ± 0.02 eV

reactant: C[C@]12C[C@H](F)[C@H]1O2
product: C[C@]12C=C[C@H]1O2.F
reaction energy: 1.38 ± 0.02 eV

reactant: C[C@]12C[C@H](F)[C@H]1O2
product: CC1(O)C=C(F)C1
reaction energy: -0.51 ± 0.02 eV

* * *

reactant: N/C(=C\F)CO.[SiH3]C1CN1
product: [NH3+][C-](CO)[C@H](F)N1C[C@H]1[SiH3]
reaction energy: 1.25 ± 0.03 eV

* * *

reactant: CC/N=C1\CP1.Cn1c(N)coc1=N
product: C/C=N/[C@]1([C@H]2OC(=N)N(C)[C@@H]2N)CP1
reaction energy: -1.66 ± 0.04 eV